Computed reactions, easiest found (gas phase, electronic energies; products apart; closed-shell steps only; machine-learned potential)

Start: FC(S)Br
  Br.FC=S   activation energy 162 ± 1 kJ/mol, ΔE 47 ± 1 kJ/mol  (loss of hydrogen bromide)
  F.S=CBr   activation energy 204 ± 1 kJ/mol, ΔE 32 ± 1 kJ/mol  (loss of hydrogen fluoride)
  FC(=S)Br.[H][H]   activation energy 366 ± 1 kJ/mol, ΔE 121 ± 1 kJ/mol  (loss of hydrogen)

Start: CC1=C(O)CCC(=O)B1
  CC1=C(O)CC=C(O)B1   activation energy 268 ± 3 kJ/mol, ΔE -6 ± 3 kJ/mol  ([1,3] hydrogen shift)
  CC1=[BH-]C(=[OH+])CCC1=O   activation energy 286 ± 3 kJ/mol, ΔE 46 ± 3 kJ/mol  ([1,6] hydrogen shift)
  B/C(C)=C(/O)CC=C=O   activation energy 289 ± 3 kJ/mol, ΔE 124 ± 3 kJ/mol
  CC1BC(=O)CCC1=O   activation energy 291 ± 3 kJ/mol, ΔE 17 ± 3 kJ/mol
  B=C1C(=O)CCC1=O.C   activation energy 295 ± 3 kJ/mol, ΔE 129 ± 3 kJ/mol  (loss of methane)
  CCC(=O)BC(C)=C=O   activation energy 358 ± 3 kJ/mol, ΔE 29 ± 3 kJ/mol
  CC1=C=CCC(=O)B1.O   activation energy 367 ± 3 kJ/mol, ΔE 252 ± 3 kJ/mol  (loss of water)